Calculated reaction energies (electronic energies, gas phase; ±0.8 kcal/mol)

N[C@@]1(O)O[C@@H](C(Br)Br)/C1=C\[SiH3]
→ N=C(O)/C(=C/[SiH3])C(O)C(Br)Br: ΔE = -12.7 kcal/mol
→ NC(=O)OC(/C=C\[SiH3])C(Br)Br: ΔE = -28.9 kcal/mol